Isomers, calculated energies in eV (electronic energies, gas phase; best shapes found; ±0.02 eV)

CSC(=O)C(C)=O < CSC(=O)CC=O < CSC(=O)C1CO1 < COC(=S)C1CO1 < CS/C(O)=C1/CO1
0.00, 0.18, 1.15, 1.75, 2.53